Loss of acetaldehyde, calculated barrier and reaction energy (electronic energies, gas phase; products apart; closed-shell steps only; from a machine-learned potential, ±0.5 kcal/mol)

(barrier, reaction energy; kcal/mol)
- CC(=O)N(C)C(C)O → C/N=C(\C)O.CC=O: 26.1, 25.3
- CCOC/N=C(\C)Cl → C=NC(C)Cl.CC=O: 49.6, 7.8
- C#CC1(C(C)O)CC1 → C=C=C1CC1.CC=O: 54.4, 25.6
- C=C/C(O)=C(/C)C(C)O → C=C/C(O)=C/C.CC=O: 73.6, 13.8
- C#CC1(C(C)O)CC1 → C#CC1CC1.CC=O: 85.8, 16.5
- C[C@H](O)[C@H](F)[C@]1(C)C=N1 → CC1(CF)C=N1.CC=O: 99.0, 18.5